Loss of formaldehyde, calculated (gas phase, electronic energies; closed-shell steps only; machine-learned potential)

barrier in kcal/mol
N=CC(/C=N/N)CO → C=O.N/C=C/C=N/N: 32 ± 1
O=C=NC1=NCC1CO → C=O.O=C=NC1=CCN1: 44 ± 1
COC1([SiH2]C)C=CC(C)=C1 → C=O.C[SiH2]C1=CC(C)C=C1: 48 ± 1
CN=C=C(CN=N)COC → C=C(/C=N/C)CN=N.C=O: 53 ± 1
COC(O[SiH3])C1=CB1 → C=O.[SiH3]O/C=C1/BC1: 57 ± 1
COC(O[SiH3])C1=CB1 → C=O.[SiH3]O/C=C1\BC1: 57 ± 1
C=C(F)C(C)(Cl)OCO → C/C(Cl)=C(\F)CO.C=O: 69 ± 1
CN(P)C1(C)CO1 → C=CN(C)P.C=O: 79 ± 1
COCO/C(F)=C(/F)Br → C=O.CO/C(F)=C(/F)Br: 87 ± 1
CCCC(CO)CB(O)S → C=O.CCCCCB(O)S: 91 ± 1
C=NNCCCO → C=NNCC.C=O: 94 ± 1
COC/[NH+]=C\CCC(C)=O → C/[NH+]=C\CCC(C)=O.C=O: 113 ± 2